Computed reactions, easiest found (gas phase, no zero-point energy; closed-shell steps only; machine-learned potential, ±0.6 kcal/mol)

reaction, barrier, reaction energy (kcal/mol)
CS(=O)CNC(=O)CN >> CS(=O)C/N=C(\O)CN  36.3  10.7
CS(=O)CNC(=O)CN >> C[S+](O)[CH-]NC(=O)CN  48.8  26.3
CS(=O)CNC(=O)CN >> [CH2-][S+](O)CNC(=O)CN  49.9  28.0
CS(=O)CNC(=O)CN >> C[S+](O)CN/C([O-])=C\N  55.1  52.7
CS(=O)CNC(=O)CN >> [CH2-][S+]1CNC(O)(CN)O1  55.7  33.8
C=CC(N)C(=O)NCc1ccco1 >> C=C[C@]1(N)O[C@H]1NCc1ccco1  65.0  35.0